Computed reactions, easiest found (gas phase, no zero-point energy; products apart; closed-shell steps only)

From CC(C)(C)C1[CH+]CCC1

| product | reaction energy (kcal/mol) | barrier (kcal/mol) | kind |
|---|---|---|---|
| CC(C)(C)C1C[CH+]CC1 | 2.1 ± 0.4 | 22.9 ± 0.4 | hydrogen shift |
| [CH2+]/C=C(\CC)C(C)(C)C | -0.3 ± 0.4 | 39.6 ± 0.4 |  |

---

From NC1=CC2NC=C1O2

| product | reaction energy (kcal/mol) | barrier (kcal/mol) | kind |
|---|---|---|---|
| N=Cc1occc1N | -74.1 ± 0.6 | 1.7 ± 0.6 | ring opening |
| NC1=C[C@H]2N[C@H]3[C-]1[O+]23 | 26.4 ± 0.6 | 33.5 ± 0.6 | ring closure (ring of 3) |
| Nc1cc[nH+]cc1[O-] | -92.0 ± 0.6 | 42.5 ± 2.1 | ring opening |
| N=CC1OC=CC1=N | -63.0 ± 0.6 | 43.1 ± 0.6 |  |
| NC1=C2C=NC(C1)O2 | -16.6 ± 0.6 | 43.3 ± 0.6 | [1,5] hydrogen shift |

---

From C[SiH](O)PO

| product | reaction energy (kcal/mol) | barrier (kcal/mol) | kind |
|---|---|---|---|
| C[SiH]([OH2+])[P-]O | 53.5 ± 0.3 | 57.2 ± 0.3 | [1,3] hydrogen shift |
| C[SiH]1OP1.O | 33.6 ± 0.4 | 59.6 ± 0.3 | loss of water |
| C[Si](O)(O)P | -34.6 ± 0.3 | 62.8 ± 0.4 |  |
| C.O=[SiH]PO | 39.8 ± 0.3 | 68.1 ± 0.4 | loss of methane |
| C.O/[SiH]=P\O | 35.8 ± 0.3 | 73.0 ± 0.4 | loss of methane |
| C[SiH](O)P=O.[H][H] | 34.9 ± 0.3 | 74.1 ± 0.3 | loss of hydrogen |